Calculated reactions, lowest barriers found (gas phase, no zero-point energy; reactants and products apart; closed-shell steps only; machine-learned potential, ±0.7 kcal/mol)

product, barrier, reaction energy (kcal/mol)

**CN=[N+]=[N-].N#C/C=C\C=O**
CN1N=N[C@H](C=O)[C@@H]1C#N	16	-20  ([3+2] cycloaddition)

**CC(=O)O/C=C\C#N.O=CO**
CC(O)(OC=O)O/C=C\C#N	15	2  (addition)
CC(=O)OC(CC#N)OC=O	31	-16  (addition)
CC(=O)O/C=C\C(=N)OC=O	44	1  (addition)
CC(=O)O[C@H]1C=C=N[C@H](O)O1	53	45  ([4+2] cycloaddition)

**CC(C)(C)/C=C\C#N.F**
CC(C)(C)/C=C\C(=N)F	47	0  (addition)
CC(C)(C)C(F)C=C=N	60	11  (addition)

**C=CC(=C)F.CNC(=N)O**
C=C(F)C(C)NC(=O)NC	33	-32  (addition)
C=CC(F)CNC(=O)NC	42	-29  (addition)
C/C(F)=C/C[NH+](C)C(=N)[O-]	45	-7  (addition)

**CS(=O)(=O)C(C(N)=O)c1ccccc1**
CS(=O)(=O)/C(=C(/N)O)c1ccccc1	63	9
C=S(=O)(O)C(C(N)=O)c1ccccc1	66	47  ([1,3] hydrogen shift)
CS(=O)(=O)Cc1ccccc1.N=C=O	77	15  (loss of isocyanic acid)

**C/C([O-])=C/C(=O)Cc1ccccc1**
CC(=O)C/C([O-])=C/c1ccccc1	61	6  ([1,3] hydrogen shift)
CC(=O)[C@H]1C(=O)CC2=C[C@@H]1C=C[CH-]2	79	78  (ring closure (ring of 6))